[R]C=C with ammonia (addition): computed barriers for 5 substituents R (gas phase, no zero-point energy; relative to separate molecules; closed-shell steps only; lowest routes found)

R = isopropyl: C=CC(C)C.N → CC(C)C(C)N

| R | barrier (kJ/mol) | reaction energy (kJ/mol) |
|---|---|---|
| 2-oxopropyl | 217 ± 2 | -82 ± 2 |
| 2-hydroxyethyl | 231 ± 2 | -69 ± 2 |
| H | 233 ± 1 | -70 ± 1 |
| methyl | 235 ± 1 | -71 ± 1 |
| isopropyl | 235 ± 2 | -68 ± 2 |